Computed activation energies (gas phase, no zero-point energy; closed-shell steps only; ±0.6 kcal/mol)

reaction, barrier (kcal/mol)
COC1(CO)NCN1C >> C=NC.COC(=N)CO  56.0